Isomers, calculated energies in kJ/mol (gas phase, electronic energies; best shapes found)

CC/N=C/C[SiH2]CPO < CCN1PC[SiH2]CC1O < CCN(O)C1C[SiH2]CP1
0, 12 ± 3, 175 ± 3

CC1=CCNC(=O)O1 < CC(=O)CCN=C=O < C=C1CCNC(=O)O1 < CC1CC=NC(=O)O1 < C/C(O)=C\CN=C=O < C=NC(=O)OC(=C)C
0, 13 ± 2, 15 ± 2, 36 ± 2, 63 ± 2, 116 ± 2

C[C@]1([C@H](C=N)SN)CS1 ≈ C/C(CS)=C(\C=N)SN < C=C(CS)/C(=C\N)SN < CC(CS)[C-](C=N)[S+]=N < CC(C[S-])/C(C=N)=[S+]/N
0, 0, 13 ± 3, 79 ± 3, 170 ± 9

COc1ccc(C2C=NN=N2)cc1 < COc1ccc(/C=C/N=[N+]=[N-])cc1 < COc1ccc([C@H]2[C@@H]3N=NN32)cc1
0, 17 ± 4, 189 ± 4